Calculated barriers (electronic energies, gas phase)

reactant: NCC1NCOCC1=S
product: NC[C@@H]1N2COC[C@@]12S
barrier: 43.5 ± 0.6 kcal/mol

reactant: NCC1NCOCC1=S
product: NCC1=C(S)COCN1
barrier: 45.6 ± 0.6 kcal/mol

reactant: NCC1NCOCC1=S
product: NCC1NCOC=C1S
barrier: 56.9 ± 0.7 kcal/mol

reactant: NCC1NCOCC1=S
product: C=C(S)C(CN)NC=O
barrier: 58.1 ± 0.6 kcal/mol

reactant: NCC1NCOCC1=S
product: C=NC(CN)C(=S)CO
barrier: 60.0 ± 0.7 kcal/mol

reactant: NCC1NCOCC1=S
product: NC/C=N/COCC=S
barrier: 67.8 ± 2.1 kcal/mol

reactant: NCC1NCOCC1=S
product: N/C=C/C(=S)COCN
barrier: 82.6 ± 0.7 kcal/mol


reactant: N[C@@H]1C(=O)C2=NS[C@]23ON13
product: NC(N=C=O)C(=O)C1=NS1
barrier: 26.2 ± 2.1 kcal/mol

reactant: N[C@@H]1C(=O)C2=NS[C@]23ON13
product: N=C(N)C(=O)C1=NSC1=O
barrier: 27.2 ± 0.7 kcal/mol

reactant: N[C@@H]1C(=O)C2=NS[C@]23ON13
product: NC(N=C=O)C(=O)C#[N+][S-]
barrier: 27.4 ± 2.1 kcal/mol


reactant: C=C=N/C(OC)=C(\C)O
product: C=C1N=C(OC)C1(C)O
barrier: 32.0 ± 0.6 kcal/mol


reactant: C=C/C(=C\C(C)Cl)N=N
product: CC=C=CC(C)Cl.N#N
barrier: 20.6 ± 0.6 kcal/mol

reactant: C=C/C(=C\C(C)Cl)N=N
product: C=CC(CC(C)Cl)=[N+]=[N-]
barrier: 44.1 ± 0.7 kcal/mol